Calculated reaction path (electronic energies, gas phase; ±0.4 kcal/mol)

CC(BN)N=O → C/C=N/OBN ([1,3] shift of a group)

Start (Å)
C 1.125 0.892 -0.868
C -0.049 -0.053 -0.642
B -0.173 -0.553 0.860
N -1.144 -0.042 1.708
N 0.103 -1.207 -1.578
O -0.574 -2.158 -1.263
H 1.000 1.808 -0.291
H 2.058 0.424 -0.558
H 1.212 1.155 -1.921
H -0.976 0.424 -0.982
H 0.618 -1.331 1.293
H -1.215 -0.306 2.674
H -1.853 0.605 1.414

Saddle point (Å), 17.8 kcal/mol above the start
C 1.352 1.046 -0.941
C 0.178 0.156 -0.653
B -0.343 -0.782 0.715
N -1.441 -0.379 1.537
N 0.089 -1.055 -1.350
O -0.631 -1.761 -0.560
H 1.303 1.931 -0.311
H 2.286 0.532 -0.726
H 1.367 1.369 -1.982
H -0.795 0.643 -0.758
H 0.608 -1.278 1.240
H -1.537 -0.736 2.469
H -2.305 -0.027 1.168

Product (Å), -43.0 kcal/mol from the start
C 1.613 1.366 -1.785
C 0.413 0.914 -1.030
B -0.670 -1.274 1.387
N -1.877 -1.602 2.008
N 0.529 -0.015 -0.169
O -0.719 -0.284 0.427
H 1.794 2.426 -1.609
H 2.486 0.799 -1.478
H 1.459 1.235 -2.857
H -0.557 1.373 -1.208
H 0.347 -1.815 1.667
H -1.939 -2.307 2.716
H -2.748 -1.159 1.782

Changing bonds at start, saddle and product (Å; atoms numbered as listed): C2–B3 1.59, 1.74, 3.44; B3–O6 2.69, 1.63, 1.38


C=CC/C(=C/C)OCC → C=C.C=CCC(=O)CC (loss of ethylene)

Start (Å)
C -1.503 2.723 -1.207
C -0.537 1.865 -1.526
C -0.578 0.403 -1.219
C 0.527 -0.062 -0.305
C 1.312 0.746 0.412
C 2.406 0.285 1.321
O 0.765 -1.419 -0.297
C -0.366 -2.245 -0.041
C -0.942 -2.014 1.340
H -2.392 2.396 -0.683
H -1.434 3.771 -1.461
H 0.345 2.223 -2.045
H -0.491 -0.168 -2.149
H -1.554 0.155 -0.792
H 1.140 1.810 0.321
H 2.499 -0.797 1.299
H 3.363 0.720 1.029
H 2.213 0.598 2.348
H 0.010 -3.261 -0.136
H -1.128 -2.099 -0.810
H -1.764 -2.706 1.523
H -1.319 -0.998 1.444
H -0.177 -2.171 2.099

Saddle point (Å), 44.7 kcal/mol above the start
C -1.632 2.658 -1.264
C -0.596 1.903 -1.624
C -0.572 0.410 -1.566
C 0.507 -0.189 -0.682
C 0.890 0.452 0.502
C 2.095 0.004 1.279
O 0.813 -1.404 -0.873
C -0.263 -2.495 0.502
C -0.604 -1.617 1.538
H -2.546 2.212 -0.891
H -1.599 3.735 -1.339
H 0.305 2.384 -1.993
H -0.419 -0.010 -2.561
H -1.539 0.033 -1.212
H 0.554 1.472 0.646
H 2.289 -1.052 1.098
H 2.979 0.564 0.975
H 1.957 0.161 2.350
H 0.589 -3.148 0.590
H -0.978 -2.747 -0.265
H -1.649 -1.338 1.627
H -0.091 -0.482 1.146
H -0.091 -1.746 2.484

Product (Å), 2.0 kcal/mol from the start
C -1.410 2.728 -1.276
C -0.462 1.914 -1.733
C -0.420 0.436 -1.479
C 0.812 0.022 -0.691
C 0.938 0.579 0.707
C 2.056 -0.063 1.505
O 1.648 -0.711 -1.171
C -0.746 -2.723 0.332
C -1.206 -2.296 1.506
H -2.230 2.354 -0.679
H -1.394 3.787 -1.494
H 0.345 2.320 -2.334
H -0.399 -0.117 -2.418
H -1.303 0.138 -0.910
H 1.087 1.658 0.611
H 1.879 -1.130 1.627
H 3.011 0.053 0.999
H 2.128 0.389 2.493
H 0.302 -2.937 0.175
H -1.407 -2.866 -0.512
H -2.255 -2.081 1.658
H -0.029 0.459 1.201
H -0.547 -2.156 2.351

Changing bonds at start, saddle and product (Å; atoms numbered as listed): O7–C8 1.43, 2.06, 3.47; C9–H22 1.09, 1.31, 3.01; C5–H22 3.32, 1.50, 1.09


NO/C=C/[C@H]1C[C@@H]1F → NOC/C=C\C=C\F

Start (Å)
N 1.886 1.766 -1.790
O 0.662 1.160 -2.230
C -0.025 0.592 -1.196
C 0.318 0.531 0.089
C -0.536 -0.134 1.099
C -1.508 -1.244 0.739
C -0.267 -1.544 1.499
F -0.405 -1.870 2.821
H 1.823 2.703 -2.173
H 2.590 1.286 -2.342
H -0.945 0.171 -1.579
H 1.241 0.984 0.417
H -0.865 0.483 1.925
H -2.429 -1.276 1.300
H -1.572 -1.586 -0.283
H 0.542 -2.085 1.032

Saddle point (Å), 57.2 kcal/mol above the start
N 0.620 2.104 -1.970
O 0.594 0.688 -2.222
C 0.417 -0.013 -1.057
C 0.985 0.459 0.192
C 0.319 0.109 1.308
C -0.938 -0.659 1.045
C -0.840 -2.011 1.414
F -1.937 -2.683 1.806
H -0.237 2.437 -2.404
H 1.373 2.421 -2.571
H 0.430 -1.070 -1.301
H 1.853 1.102 0.197
H 0.648 0.330 2.313
H -1.851 -0.194 1.419
H -0.964 -0.456 -0.168
H 0.041 -2.629 1.327

Product (Å), -5.0 kcal/mol from the start
N 0.144 1.738 -2.031
O 0.910 0.528 -2.130
C 0.554 -0.307 -1.039
C 1.064 0.233 0.258
C 0.452 0.184 1.449
C -0.830 -0.450 1.755
C -1.221 -1.610 1.238
F -2.412 -2.146 1.548
H -0.315 1.802 -2.935
H 0.842 2.475 -2.021
H 1.023 -1.264 -1.276
H 2.025 0.730 0.195
H 0.938 0.675 2.284
H -1.483 0.029 2.473
H -0.529 -0.445 -1.011
H -0.649 -2.236 0.570

Bond lengths, start to saddle to product (Å; atoms in order): C5–C7 1.49, 2.42, 2.46; C6–H15 1.08, 1.23, 2.78; C3–H15 2.82, 1.70, 1.09